Calculated barriers (gas phase, electronic energies; closed-shell steps only; ±0.7 kcal/mol)

C=NC1(C)CS1
- CC1=NCSC1: barrier 27.7 kcal/mol  ([1,3] shift of a group)
- C/N=C(/C)C=S: barrier 48.2 kcal/mol
- C=NC(=C)CS: barrier 50.1 kcal/mol
- CC1=NCCS1: barrier 51.2 kcal/mol  ([1,3] shift of a group)

---

CC1=CC(O)(F)[Si](C)(C)C1
- C=C(C)/C=C(/O)[Si](C)(C)F: barrier 22.1 kcal/mol
- CC1=C[Si](C)(C)C(O)=C1.F: barrier 39.5 kcal/mol  (loss of hydrogen fluoride)
- C[C@]12C[Si](C)(C)[C@@]1(O)[C@H]2F: barrier 51.3 kcal/mol
- CC1=C[Si](C)(C)C(F)=C1.O: barrier 62.9 kcal/mol  (loss of water)
- C[C@H]1C[Si](C)(C)[C@]2(F)O[C@H]12: barrier 74.6 kcal/mol
- C=C(C)C[Si](C)(C)C(=O)F: barrier 76.2 kcal/mol

---

ClCSC1CCCCC1
- C1=CCCCC1.SCCl: barrier 69.3 kcal/mol
- C=S.ClC1CCCCC1: barrier 77.8 kcal/mol